Calculated reactions, lowest barriers found (gas phase, electronic energies; reactants and products apart; from a machine-learned potential)

# C#CC(C)CS.C1=C(C2=NC2)N1
- C[C@@H](/C=C/[C@@H]1N=C1C1=NC1)CS: energy change -286 ± 4 kJ/mol, Ea = 54 ± 4 kJ/mol  (addition)
- C[C@@H](/C=C/[C@]1(C2=NC2)C=N1)CS: energy change -300 ± 4 kJ/mol, Ea = 62 ± 4 kJ/mol  (addition)
- C=C([C@@H](C)CS)[C@]1(C2=NC2)C=N1: energy change -301 ± 4 kJ/mol, Ea = 71 ± 4 kJ/mol  (addition)
- CC(=C=CC1(C2=CN2)CN1)CS: energy change -148 ± 4 kJ/mol, Ea = 102 ± 4 kJ/mol  (addition)
# F[C@@]12C[C@@H]1OCO2
- C=C1OCOC1F: energy change -91 ± 2 kJ/mol, Ea = 179 ± 2 kJ/mol
- [CH2-]/[O+]=C/CC(=O)F: energy change +92 ± 2 kJ/mol, Ea = 189 ± 2 kJ/mol
- CC1O[CH-][O+]=C1F: energy change +134 ± 9 kJ/mol, Ea = 302 ± 9 kJ/mol
- OCOC1(F)C=C1: energy change +78 ± 2 kJ/mol, Ea = 327 ± 2 kJ/mol
- OCOC1C=C1F: energy change +129 ± 2 kJ/mol, Ea = 339 ± 2 kJ/mol
- C1=C2OCOC12.F: energy change +247 ± 2 kJ/mol, Ea = 371 ± 2 kJ/mol  (loss of hydrogen fluoride)
# C/N=C1/CSN1
- C=C([N-]C)[NH+]=S: energy change +135 ± 9 kJ/mol, Ea = 169 ± 9 kJ/mol  (ring opening)
- CN1SCC1=N: energy change -13 ± 2 kJ/mol, Ea = 178 ± 9 kJ/mol  ([1,3] shift of a group)
- CNC1=CSN1: energy change +40 ± 2 kJ/mol, Ea = 315 ± 2 kJ/mol  ([1,3] hydrogen shift)
# C=C(C=N)C(=O)CN(C)C
- C/C(C=N)=C1/CN(C)CO1: energy change -39 ± 3 kJ/mol, Ea = 195 ± 3 kJ/mol
- C#N.C=CC(=O)CN(C)C: energy change +40 ± 3 kJ/mol, Ea = 420 ± 3 kJ/mol  (loss of hydrogen cyanide)
# C=CC[C@@](CS)(OC)[C@H](C)Br
- CO[C@]1([C@H](C)Br)CS[C@H](C)C1: energy change -87 ± 3 kJ/mol, Ea = 223 ± 3 kJ/mol
- CO[C@]1([C@H](C)Br)CS[C@@H](C)C1: energy change -89 ± 3 kJ/mol, Ea = 232 ± 3 kJ/mol
- CO[C@@]1([C@H](C)Br)CCCSC1: energy change -73 ± 3 kJ/mol, Ea = 251 ± 9 kJ/mol
- C=CC.CO/C(CS)=C(\C)Br: energy change +94 ± 3 kJ/mol, Ea = 279 ± 3 kJ/mol  (loss of propene)
- C=CC/C(=C\S)C(C)Br.CO: energy change +58 ± 3 kJ/mol, Ea = 281 ± 3 kJ/mol  (loss of methanol)
- C=CC/C(CS)=C(/C)Br.CO: energy change +68 ± 3 kJ/mol, Ea = 295 ± 3 kJ/mol  (loss of methanol)
- C=CC[C@@H](OC)[C@H](C)Br.C=S: energy change +113 ± 3 kJ/mol, Ea = 343 ± 3 kJ/mol
- C=CCC.CC(Br)C(=O)CS: energy change -6 ± 3 kJ/mol, Ea = 349 ± 3 kJ/mol
- CO[C@]1(CS)C[C@H](C)C[C@@H]1Br: energy change -75 ± 3 kJ/mol, Ea = 375 ± 3 kJ/mol
# C#[N+][O-].N#CCc1ccccn1
- c1ccc(Cc2ncno2)nc1: energy change -220 ± 4 kJ/mol, Ea = 64 ± 4 kJ/mol  ([3+2] cycloaddition)
- N#CCc1cccc[n+]1/C=N\[O-]: energy change +14 ± 4 kJ/mol, Ea = 69 ± 4 kJ/mol  (addition)
- N#CCC1=N[C@@H]2C=NO[C@@H]2C=C1: energy change -55 ± 4 kJ/mol, Ea = 90 ± 4 kJ/mol  (cycloaddition)
- N#CCC1=[N+]=CC(/C=N\[O-])C=C1: energy change +101 ± 9 kJ/mol, Ea = 105 ± 4 kJ/mol  (addition)
- N#CCC1=N[C@@H]2C=C[C@H]1C=[N+]2[O-]: energy change +16 ± 4 kJ/mol, Ea = 163 ± 4 kJ/mol  ([4+2] cycloaddition)
- N#CC[C@@]12C=C[C@@H](C=N1)[N+]([O-])=C2: energy change +25 ± 4 kJ/mol, Ea = 165 ± 4 kJ/mol  ([4+2] cycloaddition)
- [C-]#[N+]/C=N\OCc1ccccn1: energy change +3 ± 4 kJ/mol, Ea = 406 ± 4 kJ/mol
# C#Cc1ccccn1.c1c[nH]cn1
- C1=N[C@@H]2C=C(c3ccccn3)[C@H]1N2: energy change -49 ± 4 kJ/mol, Ea = 131 ± 4 kJ/mol  ([4+2] cycloaddition)
- C=C(c1ccccn1)C1C=NC=N1: energy change -95 ± 4 kJ/mol, Ea = 199 ± 4 kJ/mol  (addition)
- C#Cc1ccc(C2C=NCN2)cn1: energy change +20 ± 4 kJ/mol, Ea = 270 ± 4 kJ/mol  (addition)
- C=C=C1N=CC=CC1c1ncc[nH]1: energy change +11 ± 4 kJ/mol, Ea = 282 ± 4 kJ/mol  (addition)
# C/N=C(/O)C(C)Cl
- CNC(=O)C(C)Cl: energy change -71 ± 2 kJ/mol, Ea = 137 ± 2 kJ/mol  ([1,3] hydrogen shift)
- C=C/C(O)=N\C.Cl: energy change +69 ± 2 kJ/mol, Ea = 257 ± 2 kJ/mol  (loss of hydrogen chloride)
- C=N/C(O)=C\C.Cl: energy change +99 ± 2 kJ/mol, Ea = 265 ± 2 kJ/mol  (loss of hydrogen chloride)
- C/N=C(\Cl)C(C)O: energy change +13 ± 2 kJ/mol, Ea = 301 ± 2 kJ/mol
- C/N=C(/O)CCCl: energy change -5 ± 2 kJ/mol, Ea = 331 ± 2 kJ/mol
# C=COC.O=Cc1ccccn1
- CO[C@@H]1C[C@H]2C=C[C@@H]1C(C=O)=N2: energy change -18 ± 4 kJ/mol, Ea = 125 ± 4 kJ/mol  ([4+2] cycloaddition)
- CO[C@@H]1C[C@@H]2C=C[C@H]1C(C=O)=N2: energy change -13 ± 4 kJ/mol, Ea = 126 ± 4 kJ/mol  ([4+2] cycloaddition)
- CO[C@@H]1C[C@@H]2C=C[C@H]1N=C2C=O: energy change -11 ± 4 kJ/mol, Ea = 130 ± 4 kJ/mol  ([4+2] cycloaddition)
- CO[C@@H]1C[C@@H]2C=C[C@@]1(C=O)N=C2: energy change +5 ± 4 kJ/mol, Ea = 131 ± 4 kJ/mol  ([4+2] cycloaddition)
- CO[C@@H]1C[C@H]2C=CC=NC2=CO1: energy change -12 ± 4 kJ/mol, Ea = 136 ± 4 kJ/mol  ([4+2] cycloaddition)
- CO[C@@H]1C[C@@]2(C=O)C=C[C@@H]1C=N2: energy change -2 ± 4 kJ/mol, Ea = 137 ± 4 kJ/mol  ([4+2] cycloaddition)
- CO[C@@H]1CN2C=C[C@@H]1C=C2C=O: energy change +71 ± 4 kJ/mol, Ea = 203 ± 4 kJ/mol  ([4+2] cycloaddition)
- C=C(OC)C1C=CC=N/C1=C/O: energy change +46 ± 4 kJ/mol, Ea = 249 ± 4 kJ/mol  (addition)
# CSN/C(C)=C1/CN1
- CS/N=C(\C)[C-]1C[NH2+]1: energy change +92 ± 2 kJ/mol, Ea = 140 ± 2 kJ/mol  ([1,4] hydrogen shift)
- C=S.CC(=N)C1CN1: energy change +3 ± 2 kJ/mol, Ea = 154 ± 2 kJ/mol
- CC(=N)C1=NC1.CS: energy change +15 ± 2 kJ/mol, Ea = 165 ± 2 kJ/mol  (loss of methanethiol)
- CC1=C(C)NS(C)=N1: energy change -53 ± 2 kJ/mol, Ea = 242 ± 2 kJ/mol
- CSN[C@@]1(C)[C@@H]2CN21: energy change +20 ± 2 kJ/mol, Ea = 257 ± 2 kJ/mol
# C#[N+][O-].c1ccncc1
- C1=CC2ON=CN2C=C1: energy change -55 ± 3 kJ/mol, Ea = 69 ± 3 kJ/mol  (cycloaddition)
- C1=C[C@@H]2ON=C[C@@H]2N=C1: energy change -55 ± 3 kJ/mol, Ea = 87 ± 3 kJ/mol  ([3+2] cycloaddition)
- C1=C[C@@H]2ON=C[C@@H]2C=N1: energy change -47 ± 3 kJ/mol, Ea = 90 ± 3 kJ/mol  (cycloaddition)
- [O-]/N=C/[n+]1ccccc1: energy change +7 ± 3 kJ/mol, Ea = 147 ± 3 kJ/mol  (addition)
- [O-][N+]1=C[C@@H]2C=C[C@H]1C=N2: energy change +21 ± 3 kJ/mol, Ea = 157 ± 3 kJ/mol  ([4+2] cycloaddition)
# C=Cc1ccccn1.C=[N+](C)[O-]
- CN1CC(c2ccccn2)CO1: energy change -121 ± 4 kJ/mol, Ea = 51 ± 4 kJ/mol  ([3+2] cycloaddition)
- C=C(CN(C)O)c1ccccn1: energy change -89 ± 4 kJ/mol, Ea = 162 ± 4 kJ/mol  (addition)
- C=Cc1ncccc1CN(C)O: energy change -88 ± 4 kJ/mol, Ea = 170 ± 4 kJ/mol  (addition)